Computed activation energies (gas phase, no zero-point energy; machine-learned potential, ±3 kJ/mol)

product, barrier (kJ/mol)

From CC/C=N/C(N)(N)C(F)S
CC/C=[NH+]/C(N)(N)C(F)[S-]	58
CCCN=C(N)N.FC=S	184
CC/C=N/C(=N)C(F)S.N	270
CC/C=N/C(N)N.FC=S	324
CC.NC1(N)N=CSC1F	386